Calculated reaction path (electronic energies, gas phase; machine-learned potential, ±6 kJ/mol)

N=C(CCl)Cc1ccc(N)cc1 → [NH-]/C(=C\C1C=CC(=[NH2+])C=C1)CCl ([1,2] hydrogen shift)

Start (Å)
C -1.15 -2.12 -0.86
C -0.38 -1.07 -1.62
N -2.36 -2.46 -1.08
C -0.47 -2.77 0.31
Cl 1.04 -3.59 -0.21
C 0.04 0.07 -0.71
C 1.35 0.21 -0.27
C 1.71 1.24 0.59
C 0.76 2.15 1.04
N 1.10 3.16 1.95
C -0.56 2.01 0.61
C -0.91 0.99 -0.26
H -1.00 -0.70 -2.43
H 0.51 -1.53 -2.05
H -2.73 -1.94 -1.87
H -0.17 -2.04 1.05
H -1.12 -3.52 0.74
H 2.10 -0.49 -0.61
H 2.74 1.33 0.93
H 0.51 3.97 1.92
H 2.07 3.42 1.93
H -1.32 2.71 0.95
H -1.94 0.89 -0.58

Saddle point (Å), 333 kJ/mol above the start
C -1.11 -2.36 -0.16
C 0.09 -1.58 -0.19
N -2.34 -2.00 -0.33
C -0.92 -3.82 0.19
Cl 0.16 -4.66 -0.96
C 0.17 -0.09 -0.32
C 1.49 0.51 -0.49
C 1.75 1.81 -0.18
C 0.75 2.66 0.34
N 1.05 3.96 0.71
C -0.54 2.13 0.52
C -0.84 0.82 0.23
H -0.14 -0.39 -1.38
H 1.02 -2.10 -0.38
H -2.41 -1.01 -0.58
H -0.48 -3.93 1.17
H -1.89 -4.30 0.15
H 2.28 -0.12 -0.89
H 2.75 2.20 -0.33
H 0.26 4.59 0.76
H 1.85 4.37 0.26
H -1.32 2.77 0.92
H -1.83 0.46 0.43

Product (Å), 301 kJ/mol from the start
C -1.08 -2.34 -0.29
C -0.09 -1.34 -0.17
N -2.21 -2.23 -0.93
C -0.85 -3.65 0.42
Cl 0.58 -4.50 -0.23
C -0.20 0.03 -0.78
C 1.16 0.59 -1.09
C 1.66 1.70 -0.48
C 0.90 2.44 0.46
N 1.47 3.52 1.13
C -0.42 2.02 0.75
C -0.97 0.92 0.17
H -0.76 -0.07 -1.72
H 0.78 -1.54 0.45
H -2.29 -1.32 -1.37
H -0.67 -3.50 1.48
H -1.71 -4.29 0.27
H 1.76 0.05 -1.81
H 2.66 2.04 -0.73
H 0.81 4.20 1.47
H 2.24 3.96 0.65
H -1.01 2.60 1.45
H -1.98 0.63 0.40

Bond lengths, start to saddle to product (Å; atoms in order): C2–H13 1.09, 1.70, 2.11; C6–H13 2.15, 1.15, 1.10


C=C(C)C(=O)C(C)(O)C(C)=O → C=C(O)C(C)=O.CC(C)=C=O

Start (Å)
C 2.37 -1.51 0.68
C 1.41 -0.59 0.62
C 1.59 0.81 1.13
C 0.12 -1.03 0.00
O -0.29 -2.16 0.13
C -0.70 -0.08 -0.90
C 0.17 0.41 -2.05
O -1.80 -0.81 -1.40
C -1.28 1.09 -0.09
C -2.43 0.76 0.82
O -0.85 2.21 -0.21
H 3.34 -1.27 1.10
H 2.21 -2.51 0.31
H 0.85 1.04 1.91
H 2.58 0.91 1.57
H 1.47 1.56 0.35
H 0.54 -0.45 -2.60
H -0.44 1.02 -2.71
H 1.00 1.01 -1.70
H -1.71 -1.70 -1.03
H -3.34 0.68 0.23
H -2.54 1.55 1.56
H -2.28 -0.20 1.31

Saddle point (Å), 251 kJ/mol above the start
C 2.12 -1.01 -0.43
C 1.37 -0.74 0.74
C 1.69 0.43 1.63
C 0.07 -1.18 0.74
O -0.82 -1.87 1.06
C -0.77 0.02 -1.06
C 0.30 0.25 -1.94
O -1.67 -0.97 -1.38
C -1.22 1.11 -0.15
C -2.58 0.96 0.48
O -0.50 2.07 0.08
H 3.12 -0.60 -0.46
H 2.00 -1.97 -0.91
H 1.11 0.41 2.55
H 2.75 0.39 1.90
H 1.49 1.38 1.13
H 1.36 -0.27 -1.36
H 0.25 -0.30 -2.88
H 0.63 1.28 -2.01
H -1.95 -1.42 -0.57
H -3.34 0.86 -0.30
H -2.79 1.83 1.09
H -2.63 0.06 1.09

Product (Å), 97 kJ/mol from the start
C 2.17 -0.65 -0.08
C 1.15 -0.68 1.03
C 1.24 0.34 2.14
C 0.15 -1.52 0.99
O -0.77 -2.25 0.94
C -0.97 0.04 -1.69
C -0.26 0.21 -2.81
O -1.84 -1.01 -1.57
C -0.95 1.07 -0.61
C -2.08 1.05 0.39
O -0.08 1.91 -0.56
H 3.17 -0.78 0.33
H 1.99 -1.43 -0.81
H 0.45 0.21 2.87
H 2.20 0.24 2.65
H 1.17 1.34 1.72
H 2.11 0.31 -0.59
H -0.31 -0.52 -3.61
H 0.35 1.10 -2.91
H -1.80 -1.38 -0.68
H -3.04 1.06 -0.13
H -1.99 1.90 1.05
H -2.06 0.13 0.98

Changing bonds at start, saddle and product (Å; atoms numbered as listed): C4–C6 1.54, 2.32, 3.31; C7–H17 1.09, 1.32, 3.25; C1–H17 3.91, 1.41, 1.09